Computed activation energies (electronic energies, gas phase; relative to separate molecules; closed-shell steps only; from a machine-learned potential)

COCOC[CH2:1][F:2].N[NH2:3] → COCOC[CH2:1][NH:3]N.[FH:2] (exchange): broken C1–F2, N3–H4; formed C1–N3, F2–H4; barrier 244 ± 3 kJ/mol

---

COC[O:2][CH3:1].[N-]=[N+]=[NH:3] → COC[OH:2].[N-]=[N+]=[N:3][CH3:1] (exchange): broken C1–O2, N3–H4; formed C1–N3, O2–H4; barrier 289 ± 2 kJ/mol

COCO[CH3:1].N=[N+]=[N-:2] → COCO[CH2:1][NH:2]N=N (addition): broken C1–H3; formed C1–N2, H3–N2; barrier 307 ± 9 kJ/mol

CO[CH2:1][O:2]C.[N+](=[NH:3])=[N-:4] → CO[CH2:1][NH:3]/N=[N:4]\[O:2]C (two become one): broken C1–O2; formed C1–N3, O2–N4; barrier 363 ± 3 kJ/mol

CO[CH2:1][O:2]C.N=[N+:3]=[N-:4] → CO[CH2:1]/[N+:3]([NH-])=[N:4]\[O:2]C (two become one): broken C1–O2; formed C1–N3, O2–N4; barrier 391 ± 3 kJ/mol

---

COCOCC[Cl:1].[N-]=[N+:3]=[NH:2] → COCOCC[Cl+:1][NH-:2].N#[N:3] (substitution at nitrogen): broken N2–N3; formed Cl1–N2; barrier 197 ± 3 kJ/mol

COCOC[CH2:1][Cl:2].[N-]=[N+]=[NH:3] → COCOC[CH2:1][N:3]=[N+]=[N-].[ClH:2] (exchange): broken C1–Cl2, N3–H4; formed C1–N3, Cl2–H4; barrier 268 ± 3 kJ/mol

COCOC[CH2:1][Cl:2].N=[N+]=[N-:3] → COCOC/[CH:1]=[N:3]\N=N.[ClH:2] (exchange): broken C1–Cl2, C1–H4; formed C1–N3, Cl2–H4; barrier 298 ± 3 kJ/mol

---

COCOCO[c:1]1cccc[cH:2]1.[N+](=[NH:3])=[N-:4] → COCOCO[C:1]1([N:4]=[N+]=[N-:3])C=CC=C[CH2:2]1 (addition): broken N3–H5; formed C1–N4, C2–H5; barrier 170 ± 4 kJ/mol

---

C[O:2][CH2:1]OCCN.[BrH:3] → C[OH:2].NCCO[CH2:1][Br:3] (exchange): broken C1–O2, Br3–H4; formed C1–Br3, O2–H4; barrier 143 ± 2 kJ/mol

COCO[CH2:1][CH2:2]N.[BrH:3] → COCO[CH3:1].[Br-:3].[NH2+]=[CH2:2] (loss of bromide): broken C1–C2, Br3–H4; formed C1–H4; barrier 209 ± 2 kJ/mol

COCO[CH2:1]C[NH2:2].[BrH:3] → COCO[CH2:1]C[NH3+:2].[Br-:3] (exchange): broken C1–H4, Br3–H5; formed C1–H5, N2–H4; barrier 243 ± 2 kJ/mol

---

CO[CH2:2][O:1]CC(C)(C)C.[BrH:3] → CC(C)(C)C[OH:1].CO[CH2:2][Br:3] (exchange): broken O1–C2, Br3–H4; formed O1–H4, C2–Br3; barrier 106 ± 3 kJ/mol

CO[CH2:1]OCC(C)(C)C.[BrH:2] → CO[CH:1](OCC(C)(C)C)[Br:2].[H:3][H:4] (exchange): broken C1–H3, Br2–H4; formed C1–Br2, H3–H4; barrier 173 ± 3 kJ/mol

COC[O:2][CH2:1]C(C)(C)C.[BrH:3] → CC(C)(C)[CH2:1][Br:3].COC[OH:2] (exchange): broken C1–O2, Br3–H4; formed C1–Br3, O2–H4; barrier 195 ± 3 kJ/mol

COCO[CH2:1][C:2](C)(C)[CH3:3].[BrH:4] → COCO[CH:1]=[C:2](C)C.[BrH:4].[CH4:3] (loss of methane): broken C1–H5, C2–C3, Br4–H6; formed C3–H6, H5–Br4; barrier 268 ± 3 kJ/mol